Easiest reactions found, calculated (electronic energies, gas phase; closed-shell steps only; ±4 kJ/mol)

Start: Nc1ccc(-c2cccnc2F)cc1
1. N=C1C=CC(c2cccnc2F)=CC1; activation energy 339 kJ/mol   ΔE = 117 kJ/mol  (hydrogen shift)